Calculated reactions (electronic energies, gas phase; machine-learned potential, ±2 kJ/mol)

CCNC#CC(N)P
- CCNC(P)=C=CN: Ea = 167 kJ/mol
- C=C.N=C=CC(N)P: Ea = 207 kJ/mol
- CCN=C=C=CP.N: Ea = 208 kJ/mol
- CCN=C=[C-]C([NH3+])P: Ea = 211 kJ/mol
- CC/N=C\C(P)=C\N: Ea = 307 kJ/mol
- C#CNCC.N=CP: Ea = 319 kJ/mol